Calculated reactions, lowest barriers found (gas phase, no zero-point energy; relative to separate molecules; closed-shell steps only)

product, barrier, reaction energy (kcal/mol)

**C=C1CC(NC)OCO1**
C=C(C/C=N\C)OCO	59 ± 1	14 ± 1
C#CCC(NC)OCO	85 ± 1	29 ± 1
C=C=CC(NC)OCO	86 ± 1	29 ± 1
C=CCC(NC)OC=O	94 ± 1	-10 ± 1

**N=CC#CN=S.NC1=CCC=N1**
N=CC(=C=NS)C1CC=NC1=N	2 ± 2	-54 ± 2  (addition)